Calculated relative energies of isomers, kJ/mol (electronic energies, gas phase; best shapes found)

| isomer | energy |
|---|---|
| C=NCOC(=N)Cl | 0 |
| CN1COC(Cl)=N1 | 55 ± 2 |
| C[N+]1=COC(Cl)[N-]1 | 95 ± 2 |

| isomer | energy |
|---|---|
| CS(=O)C1CCC(B(O)O)C1=O | 0 |
| CS(=O)C1CCC(B(O)O)=C1O | 9 ± 4 |
| CS(=O)C1=C(O)C(B(O)O)CC1 | 26 ± 4 |
| C[S+](O)C1=C([O-])C(B(O)O)CC1 | 79 ± 4 |
| [CH2-][S+]1OC2(O)C(B(O)O)CCC12 | 121 ± 4 |
| [CH2-][S+](O)C1CCC(B(O)O)C1=O | 124 ± 4 |

| isomer | energy |
|---|---|
| CC(=N)/C(=C\S)N(C)N | 0 |
| CC(=N)C(C=S)N(C)N | 23 ± 3 |
| C=C(N)C(C=S)N(C)N | 27 ± 3 |
| CC(=N)[NH2+]N(C)/C=C\[S-] | 194 ± 3 |

| isomer | energy |
|---|---|
| CSC1CCCC1=O | 0 |
| CSC1CCC(=O)C1 | 5 ± 2 |
| CSC1=C(O)CCC1 | 30 ± 2 |
| CSC1CCC=C1O | 40 ± 2 |
| CCCC(=C=O)SC | 89 ± 2 |
| CSCCCC=C=O | 101 ± 2 |
| C=CCC(C=O)SC | 101 ± 2 |
| C=CC/C(O)=C\SC | 123 ± 2 |

| isomer | energy |
|---|---|
| C=C(CCC)C(N)=C=C=S | 0 |
| C=C1C(=N)C=C1SCCC | 14 ± 3 |
| C=C=C(N)C#CSCCC | 134 ± 3 |
| C=C1C(=N)/C1=C/SCCC | 142 ± 3 |
| C=C1C(N)=C=C1SCCC | 201 ± 3 |
| C=CC(N)=C=[C-]/[S+]=C\CC | 207 ± 9 |

| isomer | energy |
|---|---|
| O=C1CCC(F)C1 | 0 |
| O=C1CCCC1F | 24 ± 2 |
| OC1=CCCC1F | 51 ± 2 |
| OC1=C(F)CCC1 | 61 ± 2 |
| O=C1CCC1CF | 95 ± 2 |
| O=CCC/C=C/F | 107 ± 2 |
| C=CCC(F)C=O | 113 ± 2 |
| C=CC(F)C(=C)O | 132 ± 2 |
| C=CC/C(O)=C\F | 147 ± 2 |
| CCCC(F)=C=O | 157 ± 2 |

| isomer | energy |
|---|---|
| CC(C(N)=O)C(C)(C)[SiH2]O | 0 |
| CC(C(=N)O)C(C)(C)[SiH2]O | 63 ± 3 |
| C/C(=C(\N)O)C(C)(C)[SiH2]O | 114 ± 3 |

| isomer | energy |
|---|---|
| C[C@H]1ONC[C@H]1CO | 0 |
| C[C@H](C=O)[C@H](C)ON | 2 ± 2 |
| C=C(CO)C(C)ON | 52 ± 2 |

| isomer | energy |
|---|---|
| O=C1CCC1O | 0 |
| C=C(O)C(=C)O | 4 ± 1 |
| CCC(O)=C=O | 41 ± 1 |
| OC1=C(O)CC1 | 49 ± 1 |

| isomer | energy |
|---|---|
| S=Cc1ccco1 | 0 |
| O=C/C=C\C=C=S | 84 ± 2 |
| C=C=CC(=O)C=S | 144 ± 2 |
| C1=CC2SC=C2O1 | 168 ± 2 |